[1,3] hydrogen shift: 12 computed examples (gas phase, electronic energies; closed-shell steps only)

(barrier; kJ/mol)
CN/C(C)=C1/NCNC1C>>C/N=C(\C)[C@@H]1NCN[C@@H]1C  250 ± 3
S=C1CC[C@H]2C[C@@H]1C2>>SC1=CC[C@H]2C[C@@H]1C2  243 ± 2
COC#C/C(=C/S)C(N)=O>>COC#C/C(=C/S)C(=N)O  197 ± 3
CC1=NC(=O)CC1F>>C=C1NC(=O)CC1F  299 ± 2
C=CC(Cl)C#CC(=N)P>>C=CC(Cl)C#CC(N)=P  176 ± 3
C[C+](C)CCCO>>CC(C)C[CH+]CO  60 ± 1
CCC(=N)C1CCSC1>>C/C=C(/N)C1CCSC1  366 ± 3
C[C@@H]1C(=S)NCN[C@@]1(C)S>>CC1=C(S)NCNC1(C)S  258 ± 3
CC(=O)[C@@]12CCN=C[C@@H]1O2>>C=C(O)[C@@]12CCN=C[C@@H]1O2  306 ± 3
COC1=NCC2CC(N)=C12>>COC1=NC[C@@H]2CC(=N)[C@H]12  252 ± 3
Nc1nnc(N)[nH]1>>N=c1[nH]nc(N)[nH]1  242 ± 2
C[C@@H]1C(=S)NCN[C@@]1(C)S>>C[C@@H]1C(S)=NCN[C@@]1(C)S  169 ± 3